Addition, calculated (gas phase, no zero-point energy; relative to separate molecules; closed-shell steps only)

(barrier; kcal/mol)
- CSC(C)=C=O.N → CSC(C)(N)[C]O: 51.3 ± 0.5
- Br.CC([SiH3])=C=O → C/C([SiH3])=C(\O)Br: 32.8 ± 0.4
- CC(=O)O.O=C=CCO → C=C(O)O/C(O)=C/CO: 38.7 ± 0.4
- CC=C=O.N → C/C=C(\N)O: 25.8 ± 0.4
- CC(=C=O)CO.Oc1ccccc1 → C=C(CO)C(=O)C1C=CC=C(O)C1: 55.6 ± 0.6
- CC(=C=O)c1ccc(C(F)(F)F)cc1.CO → CO/C(O)=C(\C)c1ccc(C(F)(F)F)cc1: 27.6 ± 1.1
- BO.CC(=O)OCC=C=O → CC(=O)OC/C=C\OBO: 19.5 ± 0.7
- C=C(O)C(C)=N.N=NC1CC1=O → CC(=N)[C@@H](O)COC1=C[C@H]1N=N: 56.4 ± 0.8
- CC(=C=O)C(F)(F)F.F → C/C(=C(/O)F)C(F)(F)F: 41.4 ± 0.6
- CC=C=O.c1ccoc1 → C=CC(=O)C1C=COC1: 44.5 ± 0.4
- O=C=CCCC(=O)O.Oc1ccccc1 → O=C(O)CC/C=C(\O)C1C=CC=CC1=O: 21.4 ± 0.6
- CC=C=O.NN → CCC(=O)NN: 34.4 ± 0.4
- NN.O=C=CCC1CCC1 → NN/C(O)=C\CC1CCC1: 23.2 ± 0.7
- CC(=O)CCC=C=O.S → CC(=O)CC/C=C(\O)S: 38.0 ± 0.6
- C=COC.CC(=C=O)C1CC1 → C=C(C(=O)C(C)OC)C1CC1: 39.1 ± 0.4
- C1NC12OS2.C=CCNCl → ClNCCCN1CC12OS2: 57.3 ± 0.7
- CC#CC(C)=C=O.N → CC#CC(C)C(N)=O: 36.6 ± 0.6
- O=C=CC[SiH3].Oc1ccccc1 → O=C1C=CC=CC1C(=O)CC[SiH3]: 31.3 ± 0.8
- F.O=C=CCc1ccccc1 → O=C=CCC1=CC=CC(F)C1: 61.9 ± 0.8
- CC(=O)O.CC(S)=C=O → CC(=S)C(=O)C(C)(O)O: 30.8 ± 0.6
- CC#CC(C)=C=O.[SiH4] → CC#C/C(C)=C(\O)[SiH3]: 76.2 ± 0.6
- O=C1ONCS1.O=NC1=CC1 → O=C1ON[C@@H]([C@@H]2C/C2=N/O)S1: 31.1 ± 0.8
- BC.O=C=CCc1cccs1 → C[BH2-]O/C=C/C=C1\C=CC=[S+]1: 50.8 ± 0.8
- CCO.O=C=CCc1ccccc1 → CCOC(=O)CCc1ccccc1: 35.5 ± 0.5
- N=C1CP1.NC(=C=S)CCl → N=C1CP1C(N)(C=S)CCl: 24.9 ± 2.1